Lowest calculated barriers found (gas phase, electronic energies; products apart; closed-shell steps only; ±0.6 kcal/mol)

From C[BH-](C)[NH2+]CCO
→ CB(C)N.CCO: activation energy 83.6 kcal/mol   ΔE -23.6 kcal/mol
→ C=CO.C[BH-](C)[NH3+]: activation energy 95.3 kcal/mol   ΔE +15.9 kcal/mol
→ C=O.C[NH2+][BH-](C)C: activation energy 99.1 kcal/mol   ΔE +20.7 kcal/mol
→ C=[NH+][BH-](C)C.CO: activation energy 112.6 kcal/mol   ΔE +27.3 kcal/mol

* * *

From CC(C)(C)/N=N/C(O)CCl
→ CC(C)(C)N/N=C(/O)CCl: activation energy 64.4 kcal/mol   ΔE -4.8 kcal/mol
→ CC(C)(C)/N=N/C(C)(O)Cl: activation energy 64.8 kcal/mol   ΔE -6.3 kcal/mol
→ CC(C)(C)/N=N/C=C/Cl.O: activation energy 73.1 kcal/mol   ΔE +17.3 kcal/mol
→ CC(C)(C)/N=N/C=O.CCl: activation energy 99.3 kcal/mol   ΔE +18.2 kcal/mol